Easiest reactions found, calculated (gas phase, no zero-point energy; products apart; closed-shell steps only)

Reactions of O=[N+]([O-])Nc1ccccc1

| product | barrier (kcal/mol) | reaction energy (kcal/mol) | kind |
|---|---|---|---|
| [O-]/[N+](O)=N\c1ccccc1 | 36 ± 1 | 7 ± 1 | [1,3] hydrogen shift |
| N=C1C=CC=CC1ON=O | 48 ± 1 | 14 ± 1 | [2,3] sigmatropic shift |
| N=[N+]([O-])Oc1ccccc1 | 63 ± 1 | 16 ± 1 | [1,3] shift of a group |

---

Reactions of COP(=O)(OC)c1ccccc1

| product | barrier (kcal/mol) | reaction energy (kcal/mol) | kind |
|---|---|---|---|
| COP1(O)(c2ccccc2)CO1 | 67 ± 1 | 50 ± 1 |  |

---

Reactions of CS(=O)(=O)Oc1ccccc1

| product | barrier (kcal/mol) | reaction energy (kcal/mol) | kind |
|---|---|---|---|
| C=S(=O)(O)Oc1ccccc1 | 70 ± 1 | 49 ± 1 | [1,3] hydrogen shift |
| O=S1(=O)CC2C=CCC=C2O1 | 97 ± 1 | 19 ± 1 |  |

---

Reactions of COP(=O)(OC)Oc1ccccc1

| product | barrier (kcal/mol) | reaction energy (kcal/mol) | kind |
|---|---|---|---|
| COP1(O)(Oc2ccccc2)CO1 | 69 ± 1 | 47 ± 1 |  |

---

Reactions of CN(C)c1ccccc1

| product | barrier (kcal/mol) | reaction energy (kcal/mol) | kind |
|---|---|---|---|
| CN1CC12C=CCC=C2 | 92 ± 1 | 40 ± 1 |  |
| C=NC.c1ccccc1 | 95 ± 2 | 17 ± 1 |  |
| CN(C)C1=C=CC=CC1 | 105 ± 1 | 69 ± 1 |  |
| CN(C)C1=CC=C=CC1 | 110 ± 1 | 75 ± 1 |  |

---

Reactions of CC(=O)Nc1ccccc1

| product | barrier (kcal/mol) | reaction energy (kcal/mol) | kind |
|---|---|---|---|
| C/C(O)=N\c1ccccc1 | 43 ± 1 | 10 ± 1 | [1,3] hydrogen shift |
| C=C(O)Nc1ccccc1 | 67 ± 1 | 25 ± 1 | [1,3] hydrogen shift |
| C=C([O-])/[NH+]=C1/C=CC=CC1 | 77 ± 1 | 64 ± 1 | [1,5] hydrogen shift |
| CC(=O)/N=C1\C=CC=CC1 | 82 ± 1 | 34 ± 1 | hydrogen shift |
| C.O=C=Nc1ccccc1 | 84 ± 1 | 14 ± 1 | loss of methane |
| C=C([O-])/[NH+]=C1\C=CC=CC1 | 89 ± 1 | 64 ± 1 | [1,5] hydrogen shift |
| C[C@H]1N=C2C=CC=C[C@@H]2O1 | 95 ± 2 | 42 ± 1 |  |
| CC(=O)N=C1C=CCC=C1 | 113 ± 1 | 31 ± 1 | [1,5] hydrogen shift |